Calculated reactions (gas phase, no zero-point energy; relative to separate molecules; machine-learned potential, ±0.7 kcal/mol)

reaction, barrier (kcal/mol)
NC1=CCC1=O.NOC1C=CC1 -> N=C1C(=O)C[C@@H]1[C@H]1C[C@H](ON)C1 | 37.2
NC1=CCC1=O.NOC1C=CC1 -> NO[C@@H]1CC[C@H]1NC1=CCC1=O | 61.4
CCBCBr.FC1CC[SiH2]1 -> C1C[SiH2]C1.CCB(F)CBr | 33.2
C1COC2(C1)ONS2 -> N=S.O=C1CCCO1 | 21.7
FC1(CS)NO1.[SiH3]C1=NC1 -> F[C@@]1(CS[C@]2([SiH3])CN2)NO1 | 33.9